Lowest calculated barriers found (gas phase, no zero-point energy; reactants and products apart; closed-shell steps only; from a machine-learned potential, ±3 kJ/mol)

From C=C(OC)N(CN(C)N)NC

| product | barrier (kJ/mol) | reaction energy (kJ/mol) |
|---|---|---|
| C=NCN(NC)C(=C)OC.N | 333 | -34 |

* * *

From CC1=CN=NC1.NC#CC=S

| product | barrier (kJ/mol) | reaction energy (kJ/mol) |
|---|---|---|
| Cc1cn[nH]c1.N=C=C=CS | 29 | -89 |
| C[C@]12CN=N[C@H]1C(N)=C=CS2 | 85 | -98 |

* * *

From CC1CCCCN1C(C)(C)Br

| product | barrier (kJ/mol) | reaction energy (kJ/mol) |
|---|---|---|
| Br.C=C(C)N1CCCCC1C | 76 | 94 |
| C=C(C)Br.CC1CCCCN1 | 339 | 101 |

* * *

From CC(Cl)(Cl)CN.O=C=CC1CS1

| product | barrier (kJ/mol) | reaction energy (kJ/mol) |
|---|---|---|
| CC(Cl)(Cl)C[NH2+]/C([O-])=C/C1CS1 | 12 | -4 |